Ring closure (ring of 4), calculated (gas phase, no zero-point energy; closed-shell steps only)

(reaction energy, barrier; kcal/mol)
CO/C=N/C(C)=S>>COC1N=C(C)S1  9 ± 1  16 ± 1
C=C1OC(=N)C1=C=O>>N=C1OC2=C1C(=O)C2  45 ± 1  58 ± 1
C=C(CC)/C(O)=C/F>>CCC1=C(O)C(F)C1  5 ± 1  39 ± 1
N/C(C=S)=C\F>>NC1=CSC1F  10 ± 1  31 ± 1
C=C1CC(C(=C)C)=C=N1>>C=C1CC2=C(C)CC2=N1  -35 ± 2  11 ± 2
N=C=C(Br)N=O>>N=C1ON=C1Br  -13 ± 1  15 ± 1
C/C=C(/C)C(=N)O>>CC1=C(O)NC1C  25 ± 1  61 ± 1
C=C=C(Cl)C1=C(C)OCB1>>C=C1[BH-]2C[O+]=C(C)C2=C1Cl  32 ± 1  43 ± 1
C=C(Br)/C(=C/C)N=C=O>>C=C(Br)C1=NC(=O)C1C  17 ± 1  45 ± 1
O=NC1=COC(=O)C1(Cl)Cl>>O=C1OC2ON=C2C1(Cl)Cl  15 ± 1  38 ± 1